Calculated reaction path (electronic energies, gas phase; ±1.8 kJ/mol)

O=C(C=S)CO → O=C1SC1CO

10
reactant, positions in Å
O 0.214 -1.283 1.631
C 0.146 -0.473 0.733
C 0.914 0.808 0.889
S 0.665 2.154 0.032
C -0.734 -0.684 -0.485
O -0.057 -0.453 -1.699
H 1.621 0.782 1.714
H -1.049 -1.723 -0.474
H -1.620 -0.049 -0.385
H 0.053 0.497 -1.790

10
transition state, 172 kJ/mol above the reactant
O -1.171 -0.382 2.003
C -0.276 -0.017 1.369
C 0.806 0.573 0.801
S 0.611 2.048 -0.013
C -0.368 -0.833 -0.693
O 0.036 -0.137 -1.730
H 1.738 0.021 0.868
H 0.135 -1.781 -0.540
H -1.418 -0.768 -0.413
H 0.062 0.855 -1.482

10
product, -11 kJ/mol relative to the reactant
O -1.020 0.152 2.551
C -0.401 0.475 1.592
C 0.470 0.053 0.503
S -0.018 1.872 0.581
C -0.097 -0.721 -0.660
O 0.496 -0.342 -1.880
H 1.516 -0.114 0.732
H 0.129 -1.777 -0.523
H -1.183 -0.598 -0.682
H 0.264 0.576 -2.046

Bond lengths, start to saddle to product (Å; atoms in order): C2–C5 1.52, 2.22, 2.57; C2–S4 2.77, 2.64, 1.77; C3–C5 2.61, 2.36, 1.51